Computed barriers for different R in [R]C(C)=O with isoprene ([4+2] cycloaddition) (gas phase, electronic energies; relative to separate molecules; lowest routes found; ±0.6 kcal/mol)

R = silyl: C=CC(=C)C.CC(=O)[SiH3] → CC1=CCC(C)([SiH3])OC1

| R | barrier (kcal/mol) | reaction energy (kcal/mol) |
|---|---|---|
| silyl | 24.8 | -23.8 |
| H | 29.0 | -24.9 |
| chloro | 30.9 | -19.4 |
| 2-furyl | 33.1 | -18.4 |
| amino | 43.1 | -9.1 |